[1,2] shift of a group, calculated barrier and reaction energy (gas phase, no zero-point energy; closed-shell steps only; from a machine-learned potential, ±0.03 eV)

barrier, reaction energy in eV
N#CCC1([O-])OC(=O)C=C1N>>N#CCC1(N)C=C([O-])OC1=O  1.03  -0.18
CN(C)CON(C)P>>CN=[PH2]OCN(C)C  2.09  -1.77
Cn1[c-][n+](C)cc1CO>>Cc1nc(CO)cn1C  2.62  -1.50
CO[SiH](C)SSC>>CO[SiH](C)S(C)=S  3.39  +0.92